Calculated reactions (gas phase, electronic energies; machine-learned potential)

reaction, barrier (kcal/mol)
CC(=C=C=O)C1(C)CC1 -> CC1=C(C)C(=C=O)CC1 | 45.3 ± 2.0
CC(=C=C=O)C1(C)CC1 -> C=C/C(C)=C(/C)C=C=O | 48.5 ± 2.0
CC(=C=C=O)C1(C)CC1 -> C=CC(C)C(C)=C=C=O | 56.2 ± 2.0
CC(=C=C=O)C1(C)CC1 -> CC1(C2=C(C=O)C2)CC1 | 74.9 ± 0.4
CC(=C=C=O)C1(C)CC1 -> C=C(C#CO)C1(C)CC1 | 75.6 ± 0.4
C=C(O)N(C)C#CC -> C=C=O.CC=C=NC | 37.2 ± 0.6
C=C(O)N(C)C#CC -> C#CO.CC=C=NC | 72.2 ± 0.6